Computed reactions, easiest found (gas phase, no zero-point energy; relative to the pair in contact; products in contact; from a machine-learned potential)

C=C(C)c1ccncc1.C[O-]
1. C=C([CH2-])c1ccncc1.CO; ΔE = 2.5 ± 0.8 kcal/mol, Ea = 7.0 ± 0.8 kcal/mol  (hydrogen transfer between molecules)
2. CO.[CH-]=C(C)c1ccncc1; ΔE = 10.7 ± 0.8 kcal/mol, Ea = 11.4 ± 0.8 kcal/mol  (hydrogen transfer between molecules)
3. C=C(C)c1c[c-]ncc1.CO; ΔE = 17.2 ± 0.8 kcal/mol, Ea = 17.7 ± 0.8 kcal/mol  (hydrogen transfer between molecules)

---

C/C=C/CC(=O)O.CC#[O+]
1. C/C=C/CC#[O+].CC(=O)O; ΔE = -17.3 ± 0.4 kcal/mol, Ea = 5.0 ± 0.4 kcal/mol  (substitution at oxygen)

---

C=C/C=C/CC=C.[OH3+]
1. C=CC/C=C/[CH+]C.O; ΔE = -10.0 ± 0.3 kcal/mol, Ea = 5.6 ± 0.3 kcal/mol  (hydrogen transfer between molecules)

---

C=C/C=C/c1ccc(F)cc1.[O-]O
1. C=C/C=C/c1c[c-]c(F)cc1.OO; ΔE = 6.6 ± 1.0 kcal/mol, Ea = 10.4 ± 0.9 kcal/mol  (hydrogen transfer between molecules)
2. C=[C-]/C=C/c1ccc(F)cc1.OO; ΔE = 14.4 ± 0.9 kcal/mol, Ea = 16.8 ± 0.9 kcal/mol  (hydrogen transfer between molecules)

---

C/C=C\C#N.O=[N+]=O
1. C=CC(C#N)[N+](=O)O; ΔE = -22.0 ± 0.6 kcal/mol, Ea = 6.5 ± 0.6 kcal/mol  (addition)
2. C/C=C\C#[N+][O-].N#[O+]; ΔE = -15.5 ± 0.6 kcal/mol, Ea = 11.4 ± 0.6 kcal/mol  (substitution at oxygen)
3. C=CC(C#N)O[NH+]=O; ΔE = -14.0 ± 0.6 kcal/mol, Ea = 14.1 ± 0.7 kcal/mol  (addition)
4. CC1C=C=N[N+](=O)O1; ΔE = 25.1 ± 0.6 kcal/mol, Ea = 26.4 ± 0.6 kcal/mol  ([4+2] cycloaddition)
5. CC=C=C=N[N+](=O)O; ΔE = 6.3 ± 0.6 kcal/mol, Ea = 34.6 ± 0.6 kcal/mol  (addition)

---

C/C=C/C(C)(C)C.C[O-]
1. CO.[CH2-]/C=C/C(C)(C)C; ΔE = 1.8 ± 0.4 kcal/mol, Ea = 6.6 ± 0.4 kcal/mol  (hydrogen transfer between molecules)
2. C=C(C)C.C=CC.C[O-]; ΔE = 14.1 ± 0.4 kcal/mol, Ea = 56.2 ± 0.4 kcal/mol  (loss of propene)
3. C/C=C/[C-](C)C.COC; ΔE = 23.2 ± 2.0 kcal/mol, Ea = 74.7 ± 0.4 kcal/mol  (substitution at carbon)
4. COC.[CH-]=CC(C)(C)C; ΔE = 38.2 ± 0.4 kcal/mol, Ea = 94.0 ± 0.4 kcal/mol  (substitution at carbon)